Calculated reaction path (gas phase, electronic energies; from a machine-learned potential, ±2 kJ/mol)

C=C/C(C)=C(/C)N=C → CC1=CCCN=C1C (ring closure (ring of 6))

Start (Å)
C -1.473 1.407 -1.414
C -0.224 1.429 -0.946
C 0.330 0.624 0.163
C 0.847 1.471 1.294
C 0.461 -0.715 0.114
C 1.105 -1.586 1.151
N 0.100 -1.474 -1.027
C -1.116 -1.794 -1.183
H -2.221 0.745 -1.004
H -1.776 2.068 -2.214
H 0.466 2.157 -1.367
H 1.331 0.896 2.077
H 1.565 2.204 0.919
H 0.029 2.033 1.746
H 0.349 -2.213 1.626
H 1.815 -2.253 0.664
H 1.620 -1.024 1.921
H -1.900 -1.504 -0.480
H -1.398 -2.385 -2.048

Saddle point (Å), 74 kJ/mol above the start
C -1.686 0.812 -1.398
C -0.680 1.284 -0.565
C 0.043 0.563 0.401
C 0.773 1.365 1.451
C 0.454 -0.767 0.151
C 1.545 -1.393 0.973
N 0.134 -1.422 -0.965
C -1.081 -1.307 -1.472
H -2.544 0.323 -0.978
H -1.899 1.375 -2.299
H -0.298 2.285 -0.765
H 0.510 1.027 2.454
H 1.858 1.296 1.360
H 0.494 2.414 1.379
H 1.139 -1.744 1.923
H 1.943 -2.247 0.432
H 2.356 -0.703 1.202
H -1.917 -1.436 -0.800
H -1.233 -1.639 -2.491

Product (Å), -126 kJ/mol from the start
C -1.345 0.494 -1.574
C -0.838 1.205 -0.358
C 0.043 0.594 0.447
C 0.602 1.237 1.679
C 0.510 -0.760 0.051
C 1.805 -1.258 0.620
N -0.129 -1.518 -0.762
C -1.391 -0.994 -1.281
H -2.335 0.853 -1.856
H -0.681 0.690 -2.424
H -1.157 2.220 -0.145
H 0.418 0.627 2.564
H 1.681 1.374 1.605
H 0.144 2.211 1.839
H 1.763 -1.306 1.709
H 2.013 -2.247 0.224
H 2.622 -0.584 0.360
H -2.167 -1.193 -0.533
H -1.647 -1.563 -2.173

Changing bonds at start, saddle and product (Å; atoms numbered as listed): C1–C8 3.23, 2.20, 1.52